Computed reactions, easiest found (gas phase, electronic energies; products apart; ±0.02 eV)

{"reactant": "O=C=C(C#CF)NO", "reactions_ev": [{"product": "N=C(C#CF)C(=O)O", "reaction_energy": -2.8, "barrier": 1.42, "type": "[1,3] shift of a group"}, {"product": "N=C1C(=O)/C1=C(/O)F", "reaction_energy": -2.15, "barrier": 1.99}, {"product": "O=C/C(C#CF)=N/O", "reaction_energy": -0.88, "barrier": 2.27, "type": "[1,3] hydrogen shift"}, {"product": "N=O.O=C=C=C=CF", "reaction_energy": 0.88, "barrier": 2.48}]}